Calculated reactions, lowest barriers found (gas phase, no zero-point energy; reactants and products apart; closed-shell steps only; machine-learned potential)

C=C(C)S/C(F)=C/O

| product | barrier (kJ/mol) | reaction energy (kJ/mol) | kind |
|---|---|---|---|
| CC1(C)SC1(F)C=O | 225 ± 2 | -47 ± 2 |  |
| C=C=C.OCC(F)=S | 253 ± 3 | 134 ± 2 |  |

C=C[C@]1(O)N[C@@]1(N)[C@H](O)Cl

| product | barrier (kJ/mol) | reaction energy (kJ/mol) | kind |
|---|---|---|---|
| C/C=C(/O)NC(=N)C(O)Cl | 151 ± 3 | -80 ± 3 |  |
| C=C=C(O)C(N)(N)C(O)Cl | 267 ± 3 | 17 ± 3 |  |
| C=C[C@@](N)(O)C(=N)[C@H](O)Cl | 273 ± 3 | -40 ± 3 |  |

BrC1=N[C@H]2O[C@@H]12.C/C=C/C=C=O

| product | barrier (kJ/mol) | reaction energy (kJ/mol) | kind |
|---|---|---|---|
| C[C@@H]1C=CC(=O)N2[C@H]3O[C@H]3[C@@]12Br | 69 ± 4 | -295 ± 4 | [4+2] cycloaddition |
| C=C[C@@H](C=C=O)N1[C@@H](Br)[C@@H]2O[C@@H]21 | 139 ± 4 | -115 ± 4 | addition |
| CC/C=C\C(=O)[C@@]12N=C(Br)[C@@H]1O2 | 187 ± 4 | -107 ± 4 | addition |

C=C1C(=O)N1F

| product | barrier (kJ/mol) | reaction energy (kJ/mol) | kind |
|---|---|---|---|
| C=C=NC(=O)F | 60 ± 2 | -343 ± 2 |  |
| C=C1O/C1=N\F | 130 ± 2 | 15 ± 2 | [1,3] shift of a group |
| O=C1N=C1CF | 165 ± 9 | -224 ± 2 | [1,3] shift of a group |

OC[C@]12CC[C@H]1[C@H](F)O2

| product | barrier (kJ/mol) | reaction energy (kJ/mol) | kind |
|---|---|---|---|
| O=CF.OCC1=CCC1 | 209 ± 3 | 35 ± 3 | retro-[2+2] cycloaddition |
| O=C(CO)CC/C=C/F | 235 ± 3 | -65 ± 3 |  |

CN(N)/C(=C\N)CBN

| product | barrier (kJ/mol) | reaction energy (kJ/mol) | kind |
|---|---|---|---|
| C/N=C(/C=N)CBN.N | 156 ± 9 | -76 ± 3 | loss of ammonia |
| C.N=C/C(CBN)=N/N | 229 ± 9 | -27 ± 3 | loss of methane |
| B=N.C/C(=C/N)N(C)N | 344 ± 3 | 138 ± 3 |  |

C/N=C1\C(=N)C=C[C@H](C)[C@@H]1C

| product | barrier (kJ/mol) | reaction energy (kJ/mol) | kind |
|---|---|---|---|
| C=NC1=C(N)C=C[C@H](C)[C@@H]1C | 182 ± 3 | 17 ± 3 | [1,5] hydrogen shift |
| C/N=C1\C(=N)[C@H]2C[C@H](C)[C@@H]1C2 | 299 ± 9 | -18 ± 3 |  |
| C=C[C@H](C)[C@H](C)/C(C#N)=N/C | 443 ± 9 | 30 ± 3 |  |

N[C@H]1C[C@@H](C=O)COO1

| product | barrier (kJ/mol) | reaction energy (kJ/mol) | kind |
|---|---|---|---|
| O[C@H]1N[C@H]2C[C@@H]1COO2 | 171 ± 3 | 4 ± 3 |  |
| NC(O)CC(C=O)C=O | 180 ± 9 | -217 ± 3 |  |
| N[C@@]1(O)C[C@@H](C=O)CO1 | 240 ± 3 | -258 ± 3 |  |
| N=CCC(C=O)COO | 243 ± 3 | 48 ± 3 |  |
| N/C=C/C(C=O)COO | 276 ± 3 | 83 ± 3 |  |

CCCN(O)CCOC

| product | barrier (kJ/mol) | reaction energy (kJ/mol) | kind |
|---|---|---|---|
| CC/C=N\CCOC.O | 263 ± 3 | -91 ± 3 | loss of water |
| CCC/N=C/COC.O | 270 ± 3 | -99 ± 3 | loss of water |
| C=CN(O)CCC.CO | 296 ± 3 | 59 ± 3 | loss of methanol |
| CCC[NH+]([O-])CCOC | 306 ± 3 | 52 ± 3 |  |
| CCCNC(O)COC | 360 ± 3 | -154 ± 3 |  |
| C=NCCC.COCO | 378 ± 3 | -63 ± 3 |  |

CP(C)NS

| product | barrier (kJ/mol) | reaction energy (kJ/mol) | kind |
|---|---|---|---|
| C[PH](C)=[NH+][S-] | 153 ± 1 | 87 ± 1 | [1,3] hydrogen shift |
| CP(C)[NH2+][S-] | 190 ± 1 | 66 ± 2 | [1,2] hydrogen shift |
| CP(C)(=N)S | 232 ± 9 | -69 ± 1 | [1,2] shift of a group |
| C.C/P=[NH+]/[S-] | 240 ± 2 | 113 ± 2 | loss of methane |

COC(=N)C(O)(S)CC=O

| product | barrier (kJ/mol) | reaction energy (kJ/mol) | kind |
|---|---|---|---|
| COC(=N)C(=S)CC=O.O | 151 ± 3 | 58 ± 3 | loss of water |
| C=CO.COC(=N)C(O)=S | 154 ± 3 | 88 ± 3 |  |
| CO[C@]1(N)OC=C[C@]1(O)S | 177 ± 3 | 32 ± 3 |  |
| COC(=N)C(=O)CC=O.S | 209 ± 3 | 48 ± 3 | loss of hydrogen sulfide |
| COC(=N)[C@]1(S)C[C@@H](O)O1 | 227 ± 3 | 45 ± 3 |  |
| COC(=N)/C(S)=C\C=O.O | 284 ± 3 | 58 ± 3 | loss of water |

CC1(CBr)CCCCN1

| product | barrier (kJ/mol) | reaction energy (kJ/mol) | kind |
|---|---|---|---|
| CC1([CH-]Br)CCCC[NH2+]1 | 275 ± 3 | 239 ± 3 | [1,3] hydrogen shift |
| C=C(CBr)CCCCN | 292 ± 3 | 75 ± 3 |  |
| CBr.CC1=NCCCC1 | 322 ± 3 | 67 ± 3 | loss of bromomethane |
| C=CCCC(C)(N)CBr | 328 ± 3 | 70 ± 3 |  |
| Br/C=C1/CCCCN1.C | 406 ± 3 | 66 ± 3 | loss of methane |
| C=NC(C)(CBr)CCC | 456 ± 3 | 76 ± 3 |  |
| CCCC/N=C(/C)CBr | 461 ± 3 | 62 ± 3 |  |